Calculated reactions (gas phase, electronic energies)

reactant: C=CC(CCO)N=C=O
product: N#COC/C=C\CCO
barrier: 41.2 ± 0.6 kcal/mol

reactant: C=CC(CCO)N=C=O
product: N#COC/C=C/CCO
barrier: 42.1 ± 0.6 kcal/mol

reactant: C=CC(CCO)N=C=O
product: C=C/C=C/CO.N#CO
barrier: 55.3 ± 0.7 kcal/mol

reactant: C=CC(CCO)N=C=O
product: O=C1CCC(CCO)=N1
barrier: 60.4 ± 0.6 kcal/mol

reactant: C=CC(CCO)N=C=O
product: C=C/C=C/CO.N=C=O
barrier: 65.6 ± 0.6 kcal/mol

reactant: C=CC(CCO)N=C=O
product: C=C=CCCO.N#CO
barrier: 66.9 ± 0.6 kcal/mol

reactant: C=CC(CCO)N=C=O
product: O=C=NC1CCOCC1
barrier: 67.4 ± 0.6 kcal/mol

reactant: C=CC(CCO)N=C=O
product: C=CC(C)N=C=O.C=O
barrier: 95.5 ± 0.6 kcal/mol

reactant: C=CC(CN)N=C=O
product: N#COC/C=C\CN
barrier: 49.3 ± 0.6 kcal/mol

reactant: C=CC(CN)N=C=O
product: C/C=C/N=C=O.C=N
barrier: 54.3 ± 0.6 kcal/mol

reactant: C=CC(CN)N=C=O
product: C=C/C=C/N.N#CO
barrier: 58.6 ± 0.6 kcal/mol

reactant: C=CC(CN)N=C=O
product: NCC1=NC(=O)CC1
barrier: 64.1 ± 0.6 kcal/mol

reactant: C=CC(CN)N=C=O
product: C=CC1CNC(=O)N1
barrier: 65.7 ± 0.6 kcal/mol

reactant: C=CC(CN)N=C=O
product: NCC1C=NC(=O)C1
barrier: 65.9 ± 2.1 kcal/mol

reactant: C=CC(CN)N=C=O
product: C=C/C=N/C=O.C=N
barrier: 67.8 ± 0.6 kcal/mol

reactant: C=CC(CN)N=C=O
product: C=C=CCN.N#CO
barrier: 72.5 ± 0.6 kcal/mol

reactant: C=CC(CN)N=C=O
product: NCC1C=CC(=O)N1
barrier: 75.2 ± 0.6 kcal/mol

reactant: C=CC(CN)N=C=O
product: C=CCN=C=O.C=N
barrier: 102.3 ± 0.6 kcal/mol

reactant: C=CC(S)N=C=O
product: N#COC/C=C/S
barrier: 40.3 ± 0.5 kcal/mol

reactant: C=CC(S)N=C=O
product: C=CC=S.N#CO
barrier: 44.8 ± 0.5 kcal/mol

reactant: C=CC(S)N=C=O
product: C=CC=S.N=C=O
barrier: 51.7 ± 0.5 kcal/mol

reactant: C=CC(S)N=C=O
product: C[C@H]1S[C@H]1N=C=O
barrier: 53.1 ± 0.5 kcal/mol

reactant: C=CC(S)N=C=O
product: O=C=NC1CCS1
barrier: 56.7 ± 2.1 kcal/mol

reactant: C=CC(S)N=C=O
product: C=C=CS.N#CO
barrier: 65.1 ± 0.5 kcal/mol

reactant: C=CC(S)N=C=O
product: O=C1CCC(S)=N1
barrier: 66.6 ± 0.5 kcal/mol

reactant: C=CC(N=C=O)C(C)(C)C
product: CC(C)(C)/C=C/COC#N
barrier: 41.4 ± 0.7 kcal/mol

reactant: C=CC(N=C=O)C(C)(C)C
product: C/C=C\N=C=O.C=C(C)C
barrier: 59.9 ± 0.7 kcal/mol

reactant: C=CC(N=C=O)C(C)(C)C
product: CC(C)(C)C1=NC(=O)CC1
barrier: 61.0 ± 0.7 kcal/mol

reactant: C=CC(N=C=O)C(C)(C)C
product: C=C=CC(C)(C)C.N#CO
barrier: 69.1 ± 0.7 kcal/mol

reactant: C=CC(N=C=O)C(C)(C)C
product: C=C(C)C.C=C/C=N\C=O
barrier: 70.5 ± 0.7 kcal/mol

reactant: C=CC(N=C=O)C(C)(C)C
product: C#C.CC(C)(C)/C=N/C=O
barrier: 84.9 ± 0.7 kcal/mol

reactant: C=CC(N=C=O)C(C)(C)C
product: CC(C)(C)C1=CCC(=O)N1
barrier: 86.7 ± 0.7 kcal/mol